Lowest calculated barriers found (gas phase, no zero-point energy; relative to separate molecules; ±3 kJ/mol)

Reactant: CCN1C=NC1.FC12C=C1C2
Product: CCN1CN[C@@H]1[C@H]1C2=C[C@]21F
Barrier: 92 kJ/mol
Reaction energy: -65 kJ/mol

Reactant: CCN1C=NC1.FC12C=C1C2
Product: CCN1C=N[C@@H]1[C@H]1[C@H]2C[C@@]12F
Barrier: 133 kJ/mol
Reaction energy: -186 kJ/mol